Calculated relative energies of isomers, kcal/mol (gas phase, electronic energies; best shapes found; machine-learned potential, ±0.6 kcal/mol)

| isomer | energy |
|---|---|
| O=C(CCO)NO | 0.0 |
| OC/C=C(\O)NO | 22.8 |
| OC/C=C(/O)NO | 25.3 |

---

| isomer | energy |
|---|---|
| CC1(O)CNC(=O)N1 | 0.0 |
| CC1(N)CNC(=O)O1 | 1.4 |
| CC1(O)CN=C(O)N1 | 15.9 |
| CC(N)(O)CN=C=O | 17.1 |

---

| isomer | energy |
|---|---|
| C[SiH2]C1=NCC(C)C1=O | 0.0 |
| C[SiH2]C1=NCC(C)=C1O | 6.2 |
| C[SiH2]C1=C(O)C(C)C=N1 | 7.8 |
| C[SiH2]C1=C([O-])C(C)C=[NH+]1 | 15.2 |
| C=C(C)C(=O)C(=N)[SiH2]C | 17.4 |
| CC/C=N\C(=C=O)[SiH2]C | 22.1 |
| C[SiH2]/C=N/CC(C)=C=O | 29.7 |

---

| isomer | energy |
|---|---|
| C=C(C)C(F)[SiH2]N(C)N | 0.0 |
| C=C(C)C(F)([SiH3])N(C)N | 12.8 |
| C=C(C)C(F)([SiH2-])[NH+](C)N | 61.0 |